Easiest reactions found, calculated (gas phase, electronic energies; reactants and products apart; closed-shell steps only; ±0.8 kcal/mol)

reactant: C/C=C(/Br)C=O.C=CC(=N)N
product: C=C/C(Br)=C\O.C=CC(=N)N
barrier: 18.1 kcal/mol
reaction energy: 7.1 kcal/mol

reactant: C/C=C(/Br)C=O.C=CC(=N)N
product: C[C@H]1C[C@@H](C(=N)N)OC=C1Br
barrier: 19.6 kcal/mol
reaction energy: -30.3 kcal/mol

reactant: C/C=C(/Br)C=O.C=CC(=N)N
product: C[C@H]1CC=C(N)N[C@@]1(Br)C=O
barrier: 21.0 kcal/mol
reaction energy: -35.9 kcal/mol

reactant: C/C=C(/Br)C=O.C=CC(=N)N
product: C=C[C@](Br)(C=O)[C@@H](C)C(=N)N
barrier: 33.5 kcal/mol
reaction energy: -23.4 kcal/mol

* * *

reactant: CC1CN(CF)SO1
product: C=CCN(CF)SO
barrier: 63.2 kcal/mol
reaction energy: 5.2 kcal/mol

reactant: CC1CN(CF)SO1
product: C=NSOC(C)CF
barrier: 78.6 kcal/mol
reaction energy: 7.7 kcal/mol